Retro-[4+2] cycloaddition: 12 computed examples (gas phase, electronic energies; products apart; closed-shell steps only; ±0.6 kcal/mol)

reaction energy, barrier in kcal/mol
- CCC1=C=COCN1C → C#C/C(CC)=N/C.C=O: 4.2, 25.3
- N#CC1CC=N[C]O1 → N#CC=O.[C-]#[N+]C=C: -9.7, 29.5
- C=C1C(=O)C(C)SC=C1CC → C=C=C(C=S)CC.CC=C=O: 60.4, 83.7
- N#CC1=C=C2COC2CO1 → C=O.N#CC#CC1=COC1: -0.1, 36.6
- CC1=NC[C@@H](F)[C@H](C)O1 → C/C=C/F.C=NC(C)=O: 34.7, 55.6
- CC12N=C(CO1)NCN2 → C=N.CC1=NC(=N)CO1: -37.6, 10.0
- OCC1=CCOCN1 → C=CC(=N)CO.C=O: 22.8, 40.1
- CC1NCC(F)=NO1 → C=C(F)N=O.CC=N: 44.7, 54.6
- N#CC1=C=C(S)OCC1 → C=C.N#CC#CC(=O)S: 6.7, 36.0
- CC1CC(=O)OC(F)=C1CO → C/C=C(\CO)C(=O)F.C=C=O: 25.2, 51.5
- CNC1=C=NNCS1 → C=N.CNC(=S)C#N: -40.8, 7.6
- N#CC1=C=C(S)OCC1 → C=C(C#N)C#CS.C=O: 13.1, 44.5